Easiest reactions found, calculated (electronic energies, gas phase; products apart; closed-shell steps only)

Reactions of CC1=C(O)CNN1C

| product | barrier (kcal/mol) | reaction energy (kcal/mol) | kind |
|---|---|---|---|
| C/N=C(/C)C1(O)CN1 | 58.6 ± 2.1 | -1.1 ± 0.6 | [1,3] shift of a group |
| C=C1C(=O)CNN1C.[H][H] | 64.0 ± 0.6 | 21.6 ± 0.6 | loss of hydrogen |
| CN1NC[C@H]2O[C@]21C | 64.2 ± 0.6 | 9.7 ± 0.6 |  |
| CNN(C)C(C)=C=O | 86.4 ± 0.6 | 17.2 ± 0.6 |  |

* * *

Reactions of C[C@]1(O)O[C@@H](O)[C@H]1Cl

| product | barrier (kcal/mol) | reaction energy (kcal/mol) | kind |
|---|---|---|---|
| CC(=O)C(Cl)C(O)O | 42.7 ± 0.6 | -11.0 ± 0.6 |  |
| CC(O)(O)C(Cl)C=O | 48.7 ± 0.6 | -8.2 ± 0.6 |  |

* * *

Reactions of C=C(C)OC(C)(C)F

| product | barrier (kcal/mol) | reaction energy (kcal/mol) | kind |
|---|---|---|---|
| C=C(C)F.CC(C)=O | 51.3 ± 0.6 | 10.7 ± 0.6 | loss of acetone |
| C=C(C)OC(=C)C.F | 52.6 ± 0.6 | 20.8 ± 0.6 | loss of hydrogen fluoride |
| C=C(C)F.C=C(C)O | 69.5 ± 0.6 | 21.7 ± 0.6 |  |
| CC(=O)CC(C)(C)F | 76.8 ± 2.1 | -15.0 ± 0.6 | [1,3] shift of a group |
| C#CC.CC(C)(O)F | 81.5 ± 0.6 | 28.0 ± 0.6 |  |

* * *

Reactions of N=C1CC(Cl)N[SiH2]1

| product | barrier (kcal/mol) | reaction energy (kcal/mol) | kind |
|---|---|---|---|
| N=CCC(=N)[SiH2]Cl | 22.4 ± 0.5 | -3.0 ± 0.5 |  |
| Cl.N=C1CC=N[SiH2]1 | 26.9 ± 0.5 | 22.2 ± 0.5 | loss of hydrogen chloride |
| NC1=CC(Cl)N[SiH2]1 | 67.3 ± 0.5 | -3.6 ± 0.5 | [1,3] hydrogen shift |
| C=C(N)[SiH2]/N=C/Cl | 78.2 ± 0.5 | 13.3 ± 0.5 |  |

* * *

Reactions of CC/C(N)=C(/C)OC(C)N

| product | barrier (kcal/mol) | reaction energy (kcal/mol) | kind |
|---|---|---|---|
| CC/C(N)=C(/C)O.CC=N | 48.9 ± 0.8 | 17.4 ± 0.7 |  |
| C=CN.CC/C(N)=C(/C)O | 51.0 ± 0.7 | 20.4 ± 0.7 |  |
| C=CO/C(C)=C(/N)CC.N | 78.9 ± 0.7 | 20.6 ± 0.7 | loss of ammonia |
| C.CC/C(N)=C(/C)OC=N | 89.9 ± 0.7 | 11.9 ± 0.7 | loss of methane |

* * *

Reactions of CON1COCC1O

| product | barrier (kcal/mol) | reaction energy (kcal/mol) | kind |
|---|---|---|---|
| CO.N=COCC=O | 62.5 ± 0.6 | -20.4 ± 0.6 | loss of methanol |
| CON1C=COC1.O | 65.2 ± 0.6 | 15.0 ± 0.6 | loss of water |